Easiest reactions found, calculated (gas phase, electronic energies; reactants and products apart; closed-shell steps only; from a machine-learned potential, ±3 kJ/mol)

**S=CCOCS**

| product | reaction energy (kJ/mol) | barrier (kJ/mol) |
|---|---|---|
| SC1COCS1 | -74 | 105 |
| C=CS.O=CS | -7 | 170 |
| C=S.OCC=S | 65 | 180 |
| S/C=C/OCS | -7 | 247 |
| C=O.C=S.C=S | 171 | 296 |

**FC=C1NN1.OCC1=CNC1**

| product | reaction energy (kJ/mol) | barrier (kJ/mol) |
|---|---|---|
| O/C=C1/CN[C@@H]1[C@H](F)C1NN1 | -190 | 185 |
| FCC1(OCC2=CNC2)NN1 | -150 | 211 |

**COC(O)=C=C(Cl)OC**

| product | reaction energy (kJ/mol) | barrier (kJ/mol) |
|---|---|---|
| COC#CC(=O)OC.Cl | -4 | 55 |
| CO.COC(=O)C#CCl | 8 | 118 |
| COC(=O)/C=C(\Cl)OC | -174 | 137 |
| C=O.COC(Cl)C#CO | 109 | 237 |
| CCl.COC(O)=C=C=O | -63 | 239 |
| C=O.COC(O)C#CCl | 93 | 240 |